Calculated relative energies of isomers, kcal/mol (electronic energies, gas phase; best shapes found; ±0.7 kcal/mol)

| isomer | energy |
|---|---|
| C/C=C\C(=O)OC=C=O | 0.0 |
| C/C=C(/C=O)OC=C=O | 22.9 |
| C/C=C(\C=O)OC=C=O | 25.8 |
| C[C@@H]1[C@H]2O[C@@]12OC=C=O | 83.2 |

| isomer | energy |
|---|---|
| C/C=C1/SCC1=C(C)C | 0.0 |
| C=C/C=C(/CS)C(=C)C | 3.0 |
| C=C(C)C(=C=CC)CS | 14.1 |

| isomer | energy |
|---|---|
| NC(=O)/C=C(\O)CC(F)F | 0.0 |
| NC(=O)CC(=O)CC(F)F | 2.9 |
| N/C(O)=C\C(=O)CC(F)F | 10.1 |
| N=C(O)/C=C(\O)CC(F)F | 14.0 |
| N/C(O)=C\C(O)=C/C(F)F | 31.0 |

| isomer | energy |
|---|---|
| CC(N)(N=C=O)C(Br)=C=S | 0.0 |
| C/C(N)=C(/Br)C(=S)OC#N | 8.6 |
| CC1(N)SC(OC#N)=C1Br | 25.1 |